[1,5] shift of a group, calculated reaction energy (gas phase, electronic energies; closed-shell steps only; ±0.5 kcal/mol)

(reaction energy; kcal/mol)
C=C=C(C)/C=C(/C)N(C)C>>C=C(C)/C(C)=C\C(C)=N\C  -24.7
C=C(C#CCBr)CF>>C=C=C=C(CF)CBr  7.2
NN1C=CC(=S)C1>>NSC1=CC=NC1  -13.5
CC1=CC=CC(C)(O)O1>>CC1(C)C=CC=C(O)O1  3.4